Computed reactions, easiest found (gas phase, electronic energies; products apart; closed-shell steps only; machine-learned potential)

CCC(C)(CN)OC
→ C/C=C(/C)CN.CO: ΔE = 75 ± 2 kJ/mol   barrier 279 ± 2 kJ/mol  (loss of methanol)
→ CC/C(C)=C\N.CO: ΔE = 55 ± 2 kJ/mol   barrier 282 ± 2 kJ/mol  (loss of methanol)
→ C=O.CCC(C)CN: ΔE = 53 ± 2 kJ/mol   barrier 377 ± 9 kJ/mol  (loss of formaldehyde)
→ CCCC(C)(N)OC: ΔE = -22 ± 2 kJ/mol   barrier 479 ± 2 kJ/mol


C=C1CCC(Cl)=C=C1OC
→ C=[O+][C-]1C=C(Cl)CCC1=C: ΔE = 14 ± 9 kJ/mol   barrier 119 ± 3 kJ/mol  ([1,4] hydrogen shift)
→ CC1=C2OCC2=C(Cl)CC1: ΔE = -108 ± 3 kJ/mol   barrier 291 ± 9 kJ/mol


CCN(O)[C@@](C)(N)C[C@@H](C)N
→ C.CCN(O)C(C)(N)CC=N: ΔE = 68 ± 3 kJ/mol   barrier 362 ± 9 kJ/mol  (loss of methane)


C#COC(=O)C=C
→ O=C=CCC=C=O: ΔE = -89 ± 1 kJ/mol   barrier 127 ± 1 kJ/mol  ([3,3] sigmatropic shift)
→ C=C=C=O.C=C=O: ΔE = 67 ± 1 kJ/mol   barrier 205 ± 1 kJ/mol  (loss of ketene)